Easiest reactions found, calculated (gas phase, no zero-point energy; reactants and products apart; closed-shell steps only; machine-learned potential, ±0.7 kcal/mol)

Reactions of CC1(PN)CC1.O=C1N=CC=N1
  CC1(P(N)[OH+]c2ncc[n-]2)CC1   ΔE -6 kcal/mol, activation energy 18 kcal/mol  (addition)

Reactions of CC1(C)CC(F)C(=O)ON1
  CC1(C)C[C@@H](F)[C@@]2(O)ON12   ΔE 12 kcal/mol, activation energy 65 kcal/mol
  CC1(C)C=CC(=O)ON1.F   ΔE 8 kcal/mol, activation energy 68 kcal/mol  (loss of hydrogen fluoride)
  CC(C)(CC(F)=C=O)NO   ΔE 41 kcal/mol, activation energy 80 kcal/mol
  CC1(C)CC(F)=C(O)ON1   ΔE 21 kcal/mol, activation energy 82 kcal/mol  ([1,3] hydrogen shift)
  C.CC1=NOC(=O)C(F)C1   ΔE 11 kcal/mol, activation energy 103 kcal/mol  (loss of methane)
  CC(C)=NOC(=O)C(C)F   ΔE 1 kcal/mol, activation energy 106 kcal/mol

Reactions of CC(BO)/C(Cl)=C/[SiH3]
  CC=C=C[SiH3].OBCl   ΔE 7 kcal/mol, activation energy 34 kcal/mol
  BO.C=C/C(Cl)=C/[SiH3]   ΔE 32 kcal/mol, activation energy 48 kcal/mol